Loss of fluoromethane, calculated barrier and reaction energy (gas phase, electronic energies; products apart; closed-shell steps only; from a machine-learned potential)

barrier, reaction energy in kcal/mol
CC#C[SiH2]NCCF | C=N[SiH2]C#CC.CF | 86.3 ± 0.6 | 27.8 ± 0.6
C=CC(=N)CF | C=CC#N.CF | 86.6 ± 0.5 | 9.5 ± 0.4
CC(O)CF | CC=O.CF | 91.1 ± 0.3 | 17.4 ± 0.3
OCCC(O)CF | CF.O=CCCO | 91.2 ± 0.5 | 14.8 ± 0.5
OCCF | C=O.CF | 91.9 ± 0.3 | 21.8 ± 0.3
COCC(O)CF | CF.COCC=O | 92.0 ± 0.5 | 20.0 ± 0.5
C#CCCC(O)CF | C#CCCC=O.CF | 92.3 ± 0.6 | 17.8 ± 0.6
OCCCF | C=CO.CF | 95.6 ± 0.3 | 22.9 ± 0.3
CC(C)(C)CC(O)CF | CC(C)(C)CC=O.CF | 106.9 ± 0.6 | 16.4 ± 0.6
O=CCC(O)CF | CF.O=CCC=O | 110.0 ± 0.5 | 20.8 ± 0.5
N#CC(O)CF | CF.N#CC=O | 111.5 ± 0.5 | 22.0 ± 0.4
CC1(C)OCCC1(F)F | CC1=C(F)CCO1.CF | 112.8 ± 0.6 | 38.7 ± 0.6